Lowest calculated barriers found (electronic energies, gas phase; reactants and products apart)

reaction, reaction energy, barrier (kcal/mol)
C=NC(C)(N)F.S=C1CC2=C1OO2 >> C=NC(C)(F)NOC1=C(S)CC1=O  -110.4 ± 0.9  -5.1 ± 0.9
N#CC(C=O)(CCl)CCN >> N#C[C@]1(CCl)CCN[C@H]1O  -8.5 ± 0.7  26.4 ± 0.7
N#CC(C=O)(CCl)CCN >> C=CC(C#N)(C=O)CCl.N  19.1 ± 0.7  66.4 ± 0.7
N#CC(C=O)(CCl)CCN >> C=O.N#C/C(=C/Cl)CCN  28.9 ± 0.7  83.0 ± 0.7
CSC#CC(C)CCO >> CS/C=C1/OCCC1C  -26.8 ± 0.6  52.8 ± 0.7
CSC#CC(C)CCO >> CS[C][C@H]1OCC[C@H]1C  20.6 ± 0.6  57.1 ± 0.6
CSC#CC(C)CCO >> CC(=C=S)C(C)CCO  -13.9 ± 0.6  62.9 ± 2.1
CSC#CC(C)CCO >> C=CC(C)C#CSC.O  13.1 ± 0.6  73.2 ± 0.6
CSC#CC(C)CCO >> CSC1=CC(C)CCO1  -28.5 ± 0.6  80.0 ± 0.6
CSC#CC(C)CCO >> C=O.CSC#CC(C)C  19.0 ± 0.6  94.0 ± 0.6
C/C(CC(C)(C)Br)=N\N >> Br.C=C(C)C/C(C)=N/N  22.2 ± 0.6  46.1 ± 0.6
C/C(CC(C)(C)Br)=N\N >> C/C(CC(C)CBr)=N\N  3.7 ± 0.6  65.6 ± 0.6
C/C(CC(C)(C)Br)=N\N >> C/C(=C/C(C)(C)Br)NN  10.6 ± 0.6  66.6 ± 0.6
C/C(CC(C)(C)Br)=N\N >> C=C(C)Br.C=C(C)NN  38.3 ± 0.6  68.3 ± 0.6
C/C(CC(C)(C)Br)=N\N >> CC(CC(C)(C)Br)N=N  8.4 ± 0.6  79.8 ± 0.6
C/C(CC(C)(C)Br)=N\N >> C.CC(C)(Br)CC#[N+][NH-]  43.3 ± 0.6  83.4 ± 0.6
CCOC(P)(CC)PNC >> CCC(=P)PNC.CCO  8.9 ± 0.7  48.3 ± 0.7
CCOC(P)(CC)PNC >> CC/C(P)=P\NC.CCO  6.4 ± 0.8  53.9 ± 0.7
CCOC(P)(CC)PNC >> C=C.CCC(O)(P)PNC  17.3 ± 0.7  67.7 ± 0.7
CCOC(P)(CC)PNC >> CCOC(P)CC.CN=P  29.3 ± 0.7  90.7 ± 0.7
OC1=COO1 >> O=CC(=O)O  -104.5 ± 0.2  10.1 ± 2.0
CC(Cl)=C=CN >> CC#CC=N.Cl  13.6 ± 0.4  23.3 ± 0.4
CC(Cl)=C=CN >> CC#CC(N)Cl  -0.3 ± 0.4  31.5 ± 0.4
CC(Cl)=C=CN >> C/C(Cl)=C/C=N  -19.0 ± 0.4  46.5 ± 0.4
CC(Cl)=C=CN >> C/C(Cl)=C\C=N  -17.7 ± 0.4  49.7 ± 0.4
CC1=C(S)CS1.N#CC#CNS >> CC1(C(=N)C#CNS)SCC1=S  -11.3 ± 0.8  19.6 ± 0.8
CC1=C(C(C)(C)N=C=O)C1 >> CC#CCC(=O)N=C(C)C  -8.3 ± 0.7  40.3 ± 0.7
CC1=C(C(C)(C)N=C=O)C1 >> C=C1CC1=C(C)C.N=C=O  15.5 ± 0.7  52.7 ± 0.7
CC1=C(C(C)(C)N=C=O)C1 >> CC1=CC12N(C=O)C2(C)C  31.8 ± 0.7  59.2 ± 0.7
CC1=C(C(C)(C)N=C=O)C1 >> C=C=C(C)C(C)(C)N=C=O  -15.5 ± 0.7  66.8 ± 0.7
C[C@]1(N)OC[C@H]1CS >> CC(=N)C(CO)CS  -9.7 ± 0.6  20.8 ± 0.6
C[C@]1(N)OC[C@H]1CS >> C/C(N)=C/CS.C=O  13.5 ± 0.6  40.0 ± 0.6
C[C@]1(N)OC[C@H]1CS >> C=CCS.CC(N)=O  -8.2 ± 0.6  52.4 ± 0.6
C=C(C)NCl.CB(O)C(C)Cl >> CB(OC(C)(C)NCl)C(C)Cl  -14.7 ± 0.8  37.4 ± 0.8
C=C(C)NCl.CB(O)C(C)Cl >> CB(O)[C@](C)(C[C@@H](C)Cl)NCl  -19.4 ± 0.8  53.6 ± 0.8
C=C(C)NCl.CB(O)C(C)Cl >> CB(OC[C@H](C)NCl)[C@@H](C)Cl  -7.0 ± 0.8  61.5 ± 0.8
C=C(N)C(SC)C(=N)Cl >> C=C(N)C(C#N)SC.Cl  6.4 ± 0.6  46.4 ± 0.6
C=C(N)C(SC)C(=N)Cl >> CS[C@H]1C(=N)C[C@@]1(N)Cl  6.7 ± 0.6  49.7 ± 0.7
C=C(N)C(SC)C(=N)Cl >> CSC(C(C)=N)C(=N)Cl  -2.5 ± 0.6  68.2 ± 0.6
C=C(N)C(SC)C(=N)Cl >> C=C(N)/C(SC)=C(\N)Cl  2.4 ± 0.6  69.3 ± 0.6
C=C(N)C(SC)C(=N)Cl >> CS[C@H]1[C@@]2(Cl)NC[C@@]12N  30.6 ± 0.6  82.7 ± 2.1